Isomers, calculated energies in kcal/mol (electronic energies, gas phase; best shapes found; ±0.6 kcal/mol)

C=C(Br)C1=CC(C)OC1(C)C  0.0
C[C@H]1OC(C)(C)C2=C(Br)C[C@H]21  19.4
C=C(Br)[C-]1C=C(C)[OH+]C1(C)C  67.5

CCCC1=NCCC1C  0.0
C=C(C)/C(CCC)=N\C  22.0
C=NC(CCC)=C(C)C  22.6

CC1(C)COC(=N)C1Cl  0.0
CC(C)(Cl)C(C#N)CO  2.1
CC(C)(CO)C(Cl)C#N  6.2
CC1(C)[C@H](Cl)[C]N[C@H]1O  38.5

O=NC1=NCNNC1=O  0.0
O=NC1=C([O-])[NH2+]NC=N1  25.4
N=NC/N=C(\C=O)N=O  34.6